Isomers, calculated energies in kcal/mol (gas phase, electronic energies; best shapes found; machine-learned potential, ±0.7 kcal/mol)

CC(=O)C1(Cl)CCCOC1 < CC(=O)[C@@H]1COCC[C@@H]1Cl < CC(=O)C(C)(Cl)CCC=O < CCCC(Cl)(C=O)C(C)=O < C=C(O)C1(Cl)CCCOC1 < C=CCC(Cl)(CO)C(C)=O
0.0, 0.7, 1.6, 4.6, 13.0, 13.8